Calculated relative energies of isomers, kJ/mol (electronic energies, gas phase; best shapes found; ±2 kJ/mol)

isomer,energy
CC1=C[SiH2]CC(C)O1,0
C=CC[SiH2]CC(C)=O,17
C=C1C[SiH2]CCCO1,50
C=CC[SiH2]/C=C(/C)O,57